Easiest reactions found, calculated (gas phase, electronic energies; reactants and products apart; closed-shell steps only; machine-learned potential)

product, barrier, reaction energy (kcal/mol)

Reactions of CC(C)C(C)(CF)C(=O)CN
C/C(CF)=C(\O)CN.C=CC	62.4 ± 0.8	30.6 ± 0.8  (loss of propene)
CC(C)=C(C)CF.NC[C]O	86.0 ± 0.8	74.0 ± 0.8
C=N.CC(C)C(C)(C=O)CF	113.9 ± 0.8	27.2 ± 0.8

---

Reactions of C=C=C(/C=C\N)P1CO1
C=C/C(=C\C=N)P1CO1	24.8 ± 0.6	-8.5 ± 0.6  ([1,5] hydrogen shift)
C=C1COP=C1/C=C\N	49.6 ± 2.1	-39.7 ± 0.6  ([1,3] shift of a group)
Cc1[nH]ccc1P1CO1	55.0 ± 0.7	-44.9 ± 0.7
C#C/C(=C\CN)P1CO1	61.3 ± 0.6	9.5 ± 0.6  ([1,5] hydrogen shift)

---

Reactions of CS[C@H]1CO[C@H](O)O1
CSC(O)COC=O	41.2 ± 0.6	-6.3 ± 0.6
CSC(CO)OC=O	48.0 ± 0.6	-4.2 ± 0.6

---

Reactions of C=C1CCCC1(O)CO
C=O.CC1=C(O)CCC1	43.6 ± 0.4	17.1 ± 0.4  (loss of formaldehyde)
C=C1CCC=C1CO.O	70.2 ± 0.4	11.2 ± 0.4  (loss of water)
C=CCCCC(=O)CO	81.3 ± 0.4	5.0 ± 0.4
C=C(CCC)C(=O)CO	81.5 ± 0.4	1.6 ± 0.4
O[C@]12CCC[C@@H]1COC2	83.0 ± 0.4	2.5 ± 0.4
C=C1CC[C@H](O)[C@@H]1CO	101.6 ± 0.4	2.2 ± 0.4

---

Reactions of C=C(C)N1C=N[C@](C)(F)[Si@@H]1C
C=C(C)N1C=[NH+]C(C)(F)[Si-]1C	66.2 ± 0.8	25.3 ± 0.8  (hydrogen shift)
C=C(C)N1[C]N[C@](C)(F)[Si@@H]1C	71.2 ± 0.8	22.2 ± 0.8  ([1,2] hydrogen shift)
C#CC.C[Si@@H]1N=CN[C@]1(C)F	82.5 ± 0.8	35.8 ± 0.8
C=C([CH2-])[NH+]1C=NC(C)(F)[SiH]1C	85.2 ± 0.8	72.2 ± 0.8  ([1,3] hydrogen shift)
C=C=C.C[Si@@H]1N=CN[C@]1(C)F	85.6 ± 0.8	37.2 ± 0.8

---

Reactions of C=C(N)OS.O=C=C/C=C\Cl
[NH2+]=C(C/C([O-])=C/C=C\Cl)OS	7.1 ± 0.8	2.4 ± 0.8  (addition)
N[C@]1(OS)C[C@@H](Cl)C=CC1=O	34.4 ± 0.8	-48.2 ± 0.8  ([4+2] cycloaddition)
N=C(CC(Cl)CC=C=O)OS	38.4 ± 0.8	-31.5 ± 0.8  (addition)
C=C(NC(=O)C/C=C\Cl)OS	40.1 ± 0.8	-33.3 ± 0.8  (addition)